Hydrogen shift, calculated barrier and reaction energy (electronic energies, gas phase; closed-shell steps only; from a machine-learned potential)

barrier, reaction energy in kcal/mol
CC1=NN[SiH](Cl)C1=O | CC1N=[NH+][Si](Cl)=C1[O-] | 49 ± 1 | 30 ± 1
[BH2-]1CC2=CC[S+]=C2O1 | B1CC2=C(O1)SCC2 | 68 ± 1 | -18 ± 1
CCC[C@H]1CNC[C@@]1(N)O | CCC[C-]1C[NH2+]CC1(N)O | 72 ± 1 | 65 ± 1
O=C1C2=C1SC(=S)CN2 | O=C1C2=NCC([S-])[S+]=C12 | 74 ± 2 | 55 ± 2
COC(S)N1CCCNC1 | COC(S)[NH+]1C[CH-]CNC1 | 78 ± 1 | 74 ± 1
C=C1OC[C@H]2CN[C@@]12C | C=C1OC[C-]2C[NH2+]C12C | 85 ± 1 | 62 ± 1